Lowest calculated barriers found (gas phase, no zero-point energy; products apart; from a machine-learned potential, ±0.4 kcal/mol)

reaction, reaction energy, barrier (kcal/mol)
C=COC#CC(C)CC -> C#C.CCC(C)C=C=O | 1.9 | 46.2
C=COC#CC(C)CC -> C=C.C=COC=C=CC | 20.0 | 57.2
C=COC#CC(C)CC -> CCC(C)=C=C1OC1C | 0.5 | 66.0
C=COC#CC(C)CC -> C#C.CCC(C)C#CO | 32.5 | 81.2
C=COC#CC(C)CC -> C#COC=C.C/C=C\C | 27.0 | 106.7